[1,5] hydrogen shift, calculated (gas phase, electronic energies; closed-shell steps only)

barrier, reaction energy in eV
CC1(Cl)SNCN=NC1=C=O → CC1(Cl)SNC=NN=C1C=O: 2.99 ± 0.04, -0.54 ± 0.03
CCC(O)C(=O)/C=N/C → C=N/C=C(/O)C(O)CC: 3.97 ± 0.03, +0.42 ± 0.03
C/C(S)=N\C#N → C=C(S)N=C=N: 2.59 ± 0.02, +0.59 ± 0.02
CC/C(C=N)=C(\C=O)CC → C/C=C(C=O)\C(=C/N)CC: 1.49 ± 0.03, +0.07 ± 0.03
Cc1c[nH]cn1 → CC1=NCN=C1: 2.16 ± 0.02, +0.62 ± 0.02
C=C(C)/C(=C\C)C(N)SC → C=CC(=C(C)C)C(N)SC: 1.69 ± 0.03, +0.10 ± 0.03
OC1=C(C(=S)Cl)C(F)=CC1 → O=C1CC=C(F)/C1=C(/S)Cl: 0.22 ± 0.03, +0.04 ± 0.03
C#CC1=NC=C=C1 → C#Cc1cc#c[nH]1: 2.78 ± 0.09, +0.60 ± 0.09
Cc1ncc(CO)o1 → CC1N=C/C(=C/O)O1: 3.65 ± 0.03, +0.54 ± 0.02
COC1C=CC=CC1=O → COC1=CC=CCC1=O: 1.58 ± 0.02, -0.27 ± 0.02